Easiest reactions found, calculated (gas phase, electronic energies; products apart; from a machine-learned potential, ±2 kJ/mol)

COC=C=C=CF

| product | barrier (kJ/mol) | reaction energy (kJ/mol) | kind |
|---|---|---|---|
| C#C/C=C/F.C=O | 205 | 6 | loss of formaldehyde |
| C#C/C(F)=C/OC | 293 | -28 | [1,3] shift of a group |